Computed reactant, transition state and product (electronic energies, gas phase; ±0.5 kcal/mol)

C=C(C)CCC → C=C.C=C(C)C (loss of ethylene)

Start (Å)
C -0.98 -0.00 0.52
C 0.14 0.54 1.41
C 1.32 -0.41 1.51
C -0.57 -0.20 -0.92
C -0.15 1.03 -1.67
C -0.57 -1.40 -1.49
H -1.82 0.70 0.54
H -1.34 -0.95 0.92
H -0.28 0.71 2.41
H 0.46 1.52 1.05
H 1.00 -1.38 1.87
H 2.08 -0.02 2.19
H 1.79 -0.56 0.53
H -0.92 1.80 -1.61
H 0.04 0.81 -2.72
H 0.76 1.46 -1.24
H -0.87 -2.29 -0.94
H -0.29 -1.54 -2.53

Saddle point (Å), 59.6 kcal/mol above the start
C -1.34 0.13 0.34
C 0.18 0.38 1.60
C 1.25 -0.50 1.35
C -0.68 -0.07 -0.87
C -0.22 1.13 -1.65
C 0.06 -1.27 -0.98
H -1.89 1.04 0.50
H -1.77 -0.75 0.82
H -0.44 0.19 2.46
H 0.35 1.43 1.42
H 1.32 -1.42 1.92
H 2.19 -0.11 0.99
H 0.85 -1.07 -0.00
H -0.92 1.96 -1.56
H -0.09 0.89 -2.71
H 0.75 1.46 -1.28
H -0.43 -2.18 -0.63
H 0.65 -1.43 -1.88

Product (Å), 23.4 kcal/mol from the start
C -2.17 -0.08 -0.18
C 1.04 0.70 1.89
C 2.21 0.07 1.86
C -1.01 -0.19 -0.84
C -0.35 0.98 -1.50
C -0.29 -1.50 -0.97
H -2.67 0.87 -0.09
H -2.63 -0.94 0.28
H 0.14 0.21 2.23
H 0.94 1.72 1.55
H 2.31 -0.96 2.18
H 3.11 0.56 1.51
H 0.69 -1.44 -0.49
H -0.89 1.91 -1.31
H -0.30 0.83 -2.58
H 0.67 1.10 -1.14
H -0.86 -2.31 -0.51
H -0.12 -1.74 -2.02

Changing bonds at start, saddle and product (Å; atoms numbered as listed): C1–C2 1.53, 2.00, 3.89; C3–H13 1.09, 1.52, 3.18; C6–H13 3.22, 1.28, 1.09


CC(C)(C)CCCO[N+](=O)[O-] → CC(C)(C)CCC=O.O=NO

Start (Å)
C 0.89 2.44 0.45
C -0.09 1.30 0.64
C 0.19 0.11 -0.26
O 2.22 2.04 0.85
N 3.07 1.64 -0.20
O 4.12 1.21 0.21
O 2.69 1.77 -1.33
C -0.80 -1.06 -0.16
C -0.85 -1.61 1.26
C -2.20 -0.63 -0.59
C -0.32 -2.16 -1.10
H 0.92 2.80 -0.58
H 0.67 3.27 1.12
H -1.09 1.71 0.43
H -0.08 1.00 1.69
H 1.18 -0.28 -0.03
H 0.22 0.44 -1.31
H -1.47 -2.51 1.30
H -1.27 -0.89 1.96
H 0.15 -1.88 1.61
H -2.19 -0.21 -1.60
H -2.88 -1.48 -0.59
H -2.62 0.12 0.09
H -0.27 -1.80 -2.13
H -0.99 -3.02 -1.07
H 0.68 -2.50 -0.82

Saddle point (Å), 45.1 kcal/mol above the start
C 0.95 2.31 0.69
C -0.19 1.31 0.59
C 0.20 0.04 -0.17
O 2.10 1.92 1.12
N 3.15 1.92 -0.62
O 4.27 1.61 -0.87
O 2.32 2.37 -1.42
C -0.79 -1.12 -0.07
C -0.84 -1.66 1.36
C -2.19 -0.68 -0.50
C -0.31 -2.23 -1.00
H 1.33 2.50 -0.54
H 0.68 3.35 0.93
H -1.04 1.80 0.12
H -0.49 1.07 1.61
H 1.17 -0.30 0.20
H 0.33 0.30 -1.22
H -1.51 -2.53 1.41
H -1.22 -0.92 2.07
H 0.15 -1.98 1.69
H -2.17 -0.26 -1.50
H -2.87 -1.54 -0.51
H -2.61 0.06 0.18
H -0.29 -1.89 -2.03
H -0.97 -3.10 -0.94
H 0.70 -2.55 -0.73

Product (Å), -27.6 kcal/mol from the start
C 0.59 2.55 1.06
C -0.37 1.41 1.00
C 0.09 0.28 0.09
O 1.62 2.65 0.43
N 4.01 0.82 -1.34
O 4.55 0.25 -2.21
O 2.76 1.30 -1.74
C -0.86 -0.93 0.01
C -1.06 -1.57 1.39
C -2.22 -0.51 -0.56
C -0.22 -1.95 -0.93
H 2.41 1.73 -0.94
H 0.32 3.37 1.76
H -1.33 1.83 0.68
H -0.52 1.08 2.03
H 1.06 -0.07 0.43
H 0.24 0.67 -0.92
H -1.65 -2.47 1.30
H -1.58 -0.90 2.07
H -0.10 -1.84 1.83
H -2.10 -0.03 -1.53
H -2.86 -1.39 -0.69
H -2.74 0.18 0.10
H -0.07 -1.52 -1.92
H -0.86 -2.83 -1.03
H 0.74 -2.28 -0.54

Changing bonds at start, saddle and product (Å; atoms numbered as listed): C1–H12 1.09, 1.30, 2.83; O4–N5 1.40, 2.03, 3.48; O7–H12 2.18, 1.33, 0.98